Easiest reactions found, calculated (gas phase, no zero-point energy; reactants and products apart; closed-shell steps only; from a machine-learned potential)

reaction, barrier, reaction energy (kcal/mol)
CCC(=C=C=C=S)OC>>C=O.CCC#CC=C=S  54 ± 1  10 ± 1
CCC(=C=C=C=S)OC>>C=C.COC#CC=C=S  66 ± 1  36 ± 1
C=C(N)O/C=C/Br>>C=C=N.O=CCBr  50 ± 1  14 ± 1
C/C=N/C(CC)OC>>C=O.CC/C=N/CC  47 ± 1  15 ± 1
C/C=N/C(CC)OC>>C=O.CC/C=N\CC  52 ± 1  19 ± 1
C/C=N/C(CC)OC>>C=CNC(CC)OC  69 ± 1  5 ± 1
C/C=N/C(CC)OC>>C=C/N=C/CC.CO  75 ± 1  20 ± 1
C/C=N/C(CC)OC>>CC[C@@H]1N[C@@H](C)CO1  76 ± 2  -13 ± 1
C=C(CC)C(C)=C=CCN>>CC(=C=CCN)C1(C)CC1  79 ± 2  9 ± 1
C=C(CCl)CC(C)O>>C=C(C)CCl.C=CO  61 ± 1  23 ± 1
C=C(CCl)CC(C)O>>C[C@@H]1C[C@](C)(CCl)O1  66 ± 1  3 ± 1
C=C(CCl)CC(C)O>>C=C(/C=C/C)CCl.O  69 ± 1  10 ± 1
C=C(CCl)CC(C)O>>C=CCC(=C)CCl.O  71 ± 1  15 ± 1
C=C(CCl)CC(C)O>>C[C@@H]1C[C@@H](CCl)CO1  78 ± 1  -8 ± 1
C=C(CCl)CC(C)O>>C[C@@H]1C[C@H](CCl)CO1  78 ± 1  -8 ± 1
C=C(CCl)CC(C)O>>C=C(C)CCl.CC=O  89 ± 1  13 ± 1
CC(=S)PCS.Cc1cn(C)nc1S>>Cc1cn(C)nc1SSC(C)PCS  49 ± 1  -24 ± 1